Calculated relative energies of isomers, eV (gas phase, electronic energies; best shapes found)

C=C1C[C@H](Cl)CO[C@@H]1O < C=CCC(Cl)COC=O < C=C1[C@@H](O)OCC[C@H]1Cl < C/C(=C/O)CC(Cl)C=O < C=C(C=O)CC(Cl)CO < C/C(=C\O)CC(Cl)C=O < C=C(Cl)CC(=C)C(O)O
0.00, 0.01 ± 0.03, 0.08 ± 0.03, 0.18 ± 0.03, 0.19 ± 0.03, 0.32 ± 0.03, 0.53 ± 0.03

---

CCn1sc(=O)nc1Br < CCc1nc(=O)sn1Br < CCC(Br)(N=S)N=C=O < CC/C(Br)=N/SOC#N
0.00, 0.72 ± 0.09, 1.23 ± 0.09, 1.78 ± 0.09